Loss of hydrogen fluoride, calculated (gas phase, electronic energies; products apart; closed-shell steps only)

barrier, reaction energy in kcal/mol
C[C@H](ON)[C@@H](F)[C@@H](N)F>>C/C(=C\C(N)F)ON.F  67.7 ± 0.6  9.6 ± 0.6
CCC1=C(CF)CC(C)C=N1>>C=C1CC(C)C=N/C1=C/C.F  62.0 ± 0.8  10.1 ± 0.8
O=C(F)C1N=C=CN1>>F.O=C=C1N=C=CN1  60.8 ± 0.6  14.6 ± 2.1
CC1CCCC1(F)F>>CC1=C(F)CCC1.F  63.3 ± 0.6  20.3 ± 0.6
C=C(F)/C(=C\O)CCC>>C=C=C(C=O)CCC.F  38.4 ± 0.6  17.0 ± 0.6
C[C@H](Br)[C@@H](F)CN>>C/C(Br)=C\CN.F  63.0 ± 0.5  15.6 ± 0.5
C#CCC(C)(F)C(=C)C>>C#C/C=C(/C)C(=C)C.F  57.6 ± 0.6  11.8 ± 0.6
C/C(O)=C1\C[C@H](CF)[C@@H](C)N1>>C=C1C/C(=C(\C)O)NC1C.F  64.3 ± 0.8  12.7 ± 0.8
CO[C@H]1C[C@@H](F)N1>>COC1CC=N1.F  49.8 ± 0.5  17.5 ± 0.5
CCSC(F)C(C)C>>CCSC=C(C)C.F  53.3 ± 0.6  10.5 ± 0.6